Computed activation energies (gas phase, electronic energies; relative to separate molecules; closed-shell steps only)

{"reactant": "CC(=O)C(S)Cl.CC(=O)CO", "reactions_kj_mol": [{"product": "C/C(=C/O)O[C@@](C)(O)[C@H](S)Cl", "barrier": 148, "error": 3, "type": "addition"}]}

* * *

{"reactant": "CON(C)C(N)(O)CSC", "reactions_kj_mol": [{"product": "CON(C)C(=O)CSC.N", "barrier": 150, "error": 3, "type": "loss of ammonia"}, {"product": "CON(C)C(=N)CSC.O", "barrier": 190, "error": 3, "type": "loss of water"}, {"product": "C=NC(N)(O)CSC.CO", "barrier": 241, "error": 3, "type": "loss of methanol"}]}

* * *

{"reactant": "C=CC(O)=C=N.N/C=C/C#CO", "reactions_kj_mol": [{"product": "C=C/C(O)=C(\\[NH-])C(O)=C=CC=[NH2+]", "barrier": 57, "error": 9, "type": "addition"}, {"product": "C=CC(O)(C=N)C(=C=O)/C=C/N", "barrier": 63, "error": 4, "type": "addition"}]}

* * *

{"reactant": "CCN1C=CSC1", "reactions_kj_mol": [{"product": "C1=NCSC1.C=C", "barrier": 230, "error": 2, "type": "loss of ethylene"}, {"product": "CCN1[C]CSC1", "barrier": 236, "error": 2, "type": "[1,2] hydrogen shift"}, {"product": "CC[N+]1=CSC[CH-]1", "barrier": 248, "error": 2, "type": "hydrogen shift"}, {"product": "C1=CSCN1.C=C", "barrier": 314, "error": 2, "type": "loss of ethylene"}, {"product": "CCC/N=C\\C=S", "barrier": 341, "error": 2}]}

* * *

{"reactant": "CCSC(F)CC", "reactions_kj_mol": [{"product": "C/C=C/SCC.F", "barrier": 223, "error": 2, "type": "loss of hydrogen fluoride"}, {"product": "C/C=C\\SCC.F", "barrier": 256, "error": 2, "type": "loss of hydrogen fluoride"}, {"product": "C=C.CCC(F)S", "barrier": 308, "error": 2, "type": "loss of ethylene"}, {"product": "C/C=C\\F.CCS", "barrier": 320, "error": 9}, {"product": "CCC=S.CCF", "barrier": 334, "error": 2}]}

* * *

{"reactant": "C=C1C[C@@H]2C[C@H]12.NC12CN1CS2", "reactions_kj_mol": [{"product": "C[C@]1(N[C@@]23CN2CS3)C[C@@H]2C[C@@H]21", "barrier": 243, "error": 4, "type": "addition"}, {"product": "C(N[C@]12CN1CS2)[C@H]1C[C@@H]2C[C@@H]21", "barrier": 283, "error": 4, "type": "addition"}, {"product": "C(N[C@]12CN1CS2)[C@@H]1C[C@@H]2C[C@H]12", "barrier": 339, "error": 4, "type": "addition"}]}

* * *

{"reactant": "C=C[C@@H]1CC[SiH2][C@@]1(Cl)CC", "reactions_kj_mol": [{"product": "C=C[C@@H]1CC[Si@H](Cl)[C@@H]1CC", "barrier": 194, "error": 3}, {"product": "C/C=C(\\Cl)[SiH2]CC/C=C/C", "barrier": 224, "error": 3}, {"product": "C[C@@H]1CC[C@]2(Cl)[SiH2]CC[C@@H]12", "barrier": 308, "error": 9}, {"product": "CC[C@]1(Cl)[SiH2][C@@H]2C[C@H]1[C@H]2C", "barrier": 415, "error": 3}, {"product": "C[C@@H]1CC[C@@H]2CC[SiH2][C@]21Cl", "barrier": 426, "error": 3}, {"product": "C[C@@H]1[C@@H](C)[C@]2(Cl)[SiH2]CC[C@@H]12", "barrier": 434, "error": 3}]}

* * *

{"reactant": "N[C@@H]1CC[C@@H](Br)C1=S", "reactions_kj_mol": [{"product": "Br.NC1CC=CC1=S", "barrier": 209, "error": 9, "type": "loss of hydrogen bromide"}, {"product": "S[C@@]12N[C@@H]1CC[C@H]2Br", "barrier": 211, "error": 2}, {"product": "NC1CCC(Br)=C1S", "barrier": 224, "error": 2}, {"product": "N.S=C1C=CCC1Br", "barrier": 291, "error": 2, "type": "loss of ammonia"}, {"product": "N[C@@H]1C[C@@H](Br)CC1=S", "barrier": 291, "error": 2}]}